Computed barriers and reaction energies (gas phase, electronic energies; products apart; closed-shell steps only)

C#C[N:1]1C=N[NH:2]1 → C#C/[N:1]=C/N=[NH:2] (ring opening): broken N1–N2; barrier 69 ± 2 kJ/mol, ΔE = -111 ± 2 kJ/mol

C#CN1C=[N:1][NH:2]1 → C#CN1C=[NH+:1][N-:2]1 ([1,2] hydrogen shift): broken N2–H3; formed N1–H3; barrier 191 ± 2 kJ/mol, ΔE = 66 ± 3 kJ/mol

C(N1C=N[NH:2]1)#[CH:1] → [C-]1=[CH:1][NH+:2]2N=CN12 (ring closure (ring of 4)): formed C1–N2; barrier 238 ± 2 kJ/mol, ΔE = 204 ± 2 kJ/mol

C(#[CH:1])[N:2]1NN=[CH:3]1 → C1=[CH:1][CH:3]=NN[N:2]=1 ([1,3] shift of a group): broken N2–C3; formed C1–C3; barrier 239 ± 9 kJ/mol, ΔE = -87 ± 2 kJ/mol

---

CN(C)/[CH:1]=C1\C[CH2:2][O:3][CH2:4]1 → CN(C)[CH2:1]C(C[CH:2]=[O:3])=[CH2:4] (rearrangement): broken C2–H5, O3–C4; formed C1–H5; barrier 266 ± 3 kJ/mol, ΔE = -15 ± 3 kJ/mol

---

C1[N:2]([CH3:1])[BH:3]1 → C([N:2]=[CH2:1])[BH2:3] (rearrangement): broken C1–H4, N2–B3; formed B3–H4; barrier 121 ± 1 kJ/mol, ΔE = 64 ± 1 kJ/mol

B1[N:2]([CH3:1])[CH2:3]1 → B([N:2]=[CH2:1])[CH3:3] (rearrangement): broken C1–H4, N2–C3; formed C3–H4; barrier 213 ± 2 kJ/mol, ΔE = -110 ± 1 kJ/mol

CN1[BH:1][CH2:2]1 → C[N+]1=[CH:2][BH2-:1]1 ([1,2] hydrogen shift): broken C2–H3; formed B1–H3; barrier 222 ± 1 kJ/mol, ΔE = 66 ± 1 kJ/mol

---

C[C@H:3]([N:2]=[CH2:1])[C@@H:4]([OH:5])[BH:6]C → C/[CH:3]=[N+:2](/[CH3:1])[BH-:6](C)[CH:4]=[O:5] (rearrangement): broken C3–C4, O5–H7; formed C1–H7, N2–B6; barrier 181 ± 2 kJ/mol, ΔE = -86 ± 2 kJ/mol

---

OC1=C[CH:1]([OH:2])[O:3]C1 → O/C(=C/[CH:1]=[O:2])C[OH:3] (rearrangement): broken C1–O3, O2–H4; formed O3–H4; barrier 186 ± 1 kJ/mol, ΔE = -5 ± 1 kJ/mol

OC1=C[CH:1]([OH:2])O[CH2:3]1 → Oc1c[cH:1]o[cH:3]1.[OH2:2] (loss of water): broken C1–O2, C3–H4; formed O2–H4; barrier 256 ± 2 kJ/mol, ΔE = 20 ± 1 kJ/mol

OC1=[CH:1][CH:2](O)[O:3][CH2:4]1 → OC([CH2:1][C:2](O)=[O:3])=[CH2:4] (rearrangement): broken C2–H5, O3–C4; formed C1–H5; barrier 291 ± 8 kJ/mol, ΔE = -94 ± 1 kJ/mol

OC1=[CH:1][CH:2]([OH:3])OC1 → OC(CO[CH:2]=[O:3])=[CH2:1] (rearrangement): broken C1–C2, O3–H4; formed C1–H4; barrier 292 ± 1 kJ/mol, ΔE = -32 ± 1 kJ/mol

OC1C=[C:2]([OH:1])[CH2:3]O1 → OC(C=[C:2]=[O:1])O[CH3:3] (rearrangement): broken O1–H4, C2–C3; formed C3–H4; barrier 370 ± 1 kJ/mol, ΔE = 45 ± 1 kJ/mol

---

CC(N)/[CH:2]=N/C(O)=[CH2:1] → C[C@@H](N)[C@H:2]1N=C(O)[CH2:1]1 (ring closure (ring of 4)): formed C1–C2; barrier 142 ± 2 kJ/mol, ΔE = -15 ± 2 kJ/mol

CC(N)/[CH:2]=N/C(O)=[CH2:1] → C[C@@H](N)[C@@H:2]1N=C(O)[CH2:1]1 (ring closure (ring of 4)): formed C1–C2; barrier 143 ± 2 kJ/mol, ΔE = -14 ± 2 kJ/mol

CC(N)/C=N/C(=[CH2:1])[OH:2] → CC(N)/C=N/C([CH3:1])=[O:2] ([1,3] hydrogen shift): broken O2–H3; formed C1–H3; barrier 233 ± 2 kJ/mol, ΔE = -64 ± 2 kJ/mol

NC(/[CH:2]=N/C(O)=[CH2:1])[CH3:3] → N[C@H]1[C@H:2](/N=C(/O)[CH3:1])[CH2:3]1 (rearrangement): broken C3–H4; formed C1–H4, C2–C3; barrier 239 ± 2 kJ/mol, ΔE = 2 ± 2 kJ/mol

C=C(O)/[N:1]=C/[CH:2](C)N → C=C(O)[NH:1]/C=[C:2](\C)N ([1,3] hydrogen shift): broken C2–H3; formed N1–H3; barrier 296 ± 2 kJ/mol, ΔE = 0 ± 2 kJ/mol